Addition, calculated (electronic energies, gas phase; relative to separate molecules; closed-shell steps only)

(barrier, reaction energy; kcal/mol)
CS.ClC/C=C/Cc1ccccc1>>CSC(CCCl)Cc1ccccc1  51 ± 1  -23 ± 1
C/C=C/CCl.C=COC>>CO[C@H](C)[C@@H](C)/C=C/Cl  39 ± 1  -21 ± 1
CC(=O)O.F/C=C\CCl>>CC(=O)OC(F)CCCl  34 ± 1  -21 ± 1
FC(F)/C=C/CCl.O=[O+][O-]>>OOO/C(=C\C(F)F)CCl  34 ± 2  -45 ± 1
BO.O/C=C\CCl>>BOC(O)CCCl  44 ± 1  -19 ± 1
NC(=O)/C=C/CCl.NO>>NOC(N)(O)/C=C/CCl  37 ± 1  +2 ± 1
CS(=O)/C=C/CCl.c1ccoc1>>C[S+](O)[CH-]C(CCl)c1ccoc1  51 ± 1  +1 ± 1
ClC/C=C/c1ccc(Cl)cc1.F>>FC1CC(Cl)=CC=C1/C=C/CCl  63 ± 1  +17 ± 1
ClC/C=C\Cc1ccccc1.c1cc[nH]c1>>ClCCC(Cc1ccccc1)n1cccc1  66 ± 1  -24 ± 1
C=CO.ClC/C=C/C1CCC1>>C=COC(CCl)CC1CCC1  52 ± 1  -15 ± 1
C/C=C/CCl.C=COC>>C=CC(CCl)CCOC  40 ± 1  -19 ± 1
C=CC/C=C\CCl.C=CO>>C=CCC(CC=O)CCCl  29 ± 1  -33 ± 1
C#C/C=C/CCl.C=CO>>C#CC(CC=O)CCCl  31 ± 1  -29 ± 1
CC(O)C=O.CC1NC1=S>>C[C@H]1N=C1S[C@H](O)[C@@H](C)O  9 ± 1  -13 ± 1
CC(=O)O.OB(O)/C=C/CCl>>C[C@H](O)O[C@H](/C=C/Cl)B(O)O  63 ± 1  +17 ± 1